Calculated barriers for different R in [R]C1CS1 with chloride (gas phase, no zero-point energy; relative to the pair in contact; lowest routes found; from a machine-learned potential, ±0.5 kcal/mol)

R = carbamoyl: NC(=O)C1CS1.[Cl-] → NC(=O)C([S-])CCl

R,barrier / kcal/mol,reaction energy / kcal/mol
nitro,8.8,-3.1
carbamoyl,9.7,-0.3
2-oxopropyl,11.5,+5.3
amino,12.6,+8.7
ethynyl,13.1,+5.5
trimethylsilyl,13.8,+9.7
methylsulfonyl,14.4,+2.0
cyanomethyl,15.7,+6.8